Isomers by computed energy, kJ/mol (electronic energies, gas phase; best shapes found; from a machine-learned potential, ±2 kJ/mol)

C=C(C)/C=C(\C)C=N < C=C1CC1/C(C)=C/N ≈ C=C1CC1/C(C)=C\N < C[C@@]1(C=N)[C@H]2C[C@]21C
0, 105, 105, 119